Computed reactions, easiest found (gas phase, electronic energies; reactants and products apart; closed-shell steps only)

**CCN(NCO)C(=N)N**

| product | barrier (kcal/mol) | reaction energy (kcal/mol) | kind |
|---|---|---|---|
| C=O.CCN(N)C(=N)N | 47.4 ± 0.6 | +19.4 ± 0.6 | loss of formaldehyde |
| CCN=C(N)N.N=CO | 49.9 ± 0.6 | -15.7 ± 0.6 |  |
| C=NN(CC)C(=N)N.O | 60.2 ± 0.6 | +14.4 ± 0.6 | loss of water |
| CCNC(=N)N.N=CO | 69.0 ± 2.1 | -16.1 ± 0.6 |  |

**Nc1ccc(CC(N)(O)CF)cc1**

| product | barrier (kcal/mol) | reaction energy (kcal/mol) | kind |
|---|---|---|---|
| N.Nc1ccc(CC(=O)CF)cc1 | 38.5 ± 0.9 | +11.9 ± 0.9 | loss of ammonia |
| Cc1ccc(N)cc1.NC(=O)CF | 78.8 ± 0.9 | +0.8 ± 0.9 |  |
| C=C1C=CC(N)=CC1.N/C(O)=C/F | 84.8 ± 0.9 | +59.5 ± 0.9 |  |

**C/N=C1\CNO1.C=C(F)C(C)F**

| product | barrier (kcal/mol) | reaction energy (kcal/mol) | kind |
|---|---|---|---|
| C[C@@H](F)[C@](C)(F)N(C)C1=CNO1 | 46.5 ± 0.8 | -12.1 ± 0.8 | addition |

**C=C(C)[SiH2]NC(=C)C(=O)O**

| product | barrier (kcal/mol) | reaction energy (kcal/mol) | kind |
|---|---|---|---|
| C=C(C)[SiH2]/N=C1\CC1(O)O | 69.0 ± 0.7 | +56.9 ± 0.7 |  |
| C=C=N[SiH2]C(=C)C.O.[C-]#[O+] | 71.6 ± 0.7 | +43.4 ± 0.7 |  |
| C=C(C)[SiH2]/N=C(/C)C(=O)O | 73.2 ± 0.7 | +5.7 ± 0.7 | [1,3] hydrogen shift |
| CC1(C)CC(C(=O)O)=N[SiH2]1 | 79.8 ± 0.7 | -6.6 ± 0.7 |  |

**CC(N)(O)Cc1ccccc1**

| product | barrier (kcal/mol) | reaction energy (kcal/mol) | kind |
|---|---|---|---|
| CC(=O)Cc1ccccc1.N | 43.0 ± 0.8 | +9.7 ± 0.8 | loss of ammonia |
| CC(=N)Cc1ccccc1.O | 53.2 ± 0.8 | +13.6 ± 0.8 | loss of water |
| C=C(N)Cc1ccccc1.O | 59.6 ± 0.8 | +17.1 ± 0.8 | loss of water |
| CC(N)=O.Cc1ccccc1 | 73.7 ± 0.8 | +0.2 ± 0.8 |  |
| C.NC(=O)Cc1ccccc1 | 78.3 ± 0.8 | -2.6 ± 0.8 | loss of methane |
| C.N=C(O)Cc1ccccc1 | 94.6 ± 0.8 | +8.4 ± 0.8 | loss of methane |

**CC(N)(O)CCl**

| product | barrier (kcal/mol) | reaction energy (kcal/mol) | kind |
|---|---|---|---|
| CC(=O)CCl.N | 40.2 ± 0.4 | +11.5 ± 0.4 | loss of ammonia |
| CC(N)(Cl)CO | 49.2 ± 0.4 | +1.1 ± 0.4 |  |
| CC(=N)CCl.O | 57.2 ± 0.4 | +14.0 ± 0.4 | loss of water |
| C/C(N)=C/Cl.O | 57.9 ± 0.4 | +14.1 ± 0.4 | loss of water |
| C=C(N)CCl.O | 59.5 ± 0.4 | +16.8 ± 0.4 | loss of water |
| CC(N)=O.CCl | 74.2 ± 0.4 | +0.5 ± 0.4 | loss of chloromethane |
| C.N=C(O)CCl | 100.0 ± 0.4 | +10.3 ± 0.4 | loss of methane |